Easiest computed reactions found for C=CO, by partner (electronic energies, gas phase; reactants and products apart; closed-shell steps only)

barrier and reaction energy in kJ/mol
hydrogen chloride → CC(O)Cl   106 ± 1   -87 ± 1
methyl azide → CN1N=NCC1O   86 ± 2   -122 ± 2
trimethylamine → C=COC.CNC   301 ± 2   24 ± 2
methylamine → C=CNC.O   193 ± 1   -37 ± 1
formaldehyde oxide → OC1CCOO1   -13 ± 1   -293 ± 1
dimethylborane → CB(C)CCO   4 ± 2   -123 ± 2